Calculated reactions and barriers (electronic energies, gas phase; products apart; ±0.6 kcal/mol)

C[C:1]1=C=C[O:2][N:3](C)[CH2:4]1 → C[C:1]#CC=[O:2].C[N:3]=[CH2:4] (retro-[4+2] cycloaddition): broken C1–C4, O2–N3; Ea = 12.7 kcal/mol, ΔE = -29.7 kcal/mol